Calculated reaction path (electronic energies, gas phase; ±6 kJ/mol)

C[NH+]1S[B-]1(C)C(C)(C)C → C=[NH+][B-](C)(S)C(C)(C)C

Reactant (Å):
C -0.425 0.499 -2.517
N -0.315 1.325 -1.312
S -1.826 1.671 -0.417
B -0.130 0.889 0.186
C 0.794 1.931 0.964
C -0.061 -0.667 0.601
C -1.188 -1.577 0.104
C 1.278 -1.248 0.126
C -0.089 -0.730 2.136
H 0.572 0.190 -2.827
H -1.031 -0.368 -2.294
H -0.902 1.073 -3.308
H 0.158 2.199 -1.511
H 0.786 2.921 0.501
H 1.834 1.597 1.017
H 0.451 2.068 1.989
H -1.110 -2.552 0.591
H -1.144 -1.762 -0.969
H -2.169 -1.160 0.332
H 1.393 -2.277 0.477
H 1.347 -1.266 -0.964
H 2.125 -0.674 0.507
H 0.740 -0.182 2.582
H -0.023 -1.769 2.467
H -1.020 -0.313 2.527

Transition state (Å), 248 kJ/mol above it:
C -0.655 0.490 -2.406
N 0.141 1.134 -1.488
S -2.059 1.391 -0.072
B -0.169 0.852 0.028
C 0.476 2.017 0.948
C 0.103 -0.677 0.522
C -0.869 -1.744 0.003
C 1.527 -1.085 0.130
C -0.008 -0.708 2.052
H -0.595 -0.591 -2.365
H -1.729 0.693 -1.835
H -0.670 0.905 -3.408
H 0.406 2.081 -1.734
H 0.489 2.989 0.449
H 1.505 1.766 1.219
H -0.068 2.150 1.883
H -0.697 -2.687 0.528
H -0.748 -1.961 -1.059
H -1.907 -1.453 0.177
H 1.771 -2.073 0.530
H 1.649 -1.129 -0.955
H 2.267 -0.381 0.517
H 0.732 -0.064 2.527
H 0.149 -1.724 2.422
H -0.998 -0.381 2.376

Product (Å), at -18 kJ/mol:
C 0.331 0.368 -2.524
N 0.026 1.133 -1.553
S -2.070 1.563 0.133
B -0.254 0.898 0.014
C 0.663 2.004 0.751
C -0.038 -0.641 0.497
C -1.024 -1.637 -0.126
C 1.395 -1.140 0.249
C -0.255 -0.694 2.016
H 0.499 -0.680 -2.340
H -2.693 0.618 -0.583
H 0.411 0.760 -3.529
H -0.147 2.103 -1.804
H 0.553 3.000 0.310
H 1.726 1.751 0.721
H 0.382 2.101 1.800
H -0.777 -2.657 0.181
H -1.032 -1.621 -1.219
H -2.041 -1.431 0.208
H 1.541 -2.110 0.731
H 1.636 -1.279 -0.807
H 2.134 -0.454 0.662
H 0.508 -0.125 2.547
H -0.202 -1.728 2.366
H -1.231 -0.290 2.288

Changing bonds at start, saddle and product (Å; atoms numbered as listed): C1–H11 1.08, 1.23, 3.60; N2–S3 1.79, 2.63, 2.72; S3–H11 2.88, 1.92, 1.34